Isomers, calculated energies in kJ/mol (gas phase, no zero-point energy; best shapes found; machine-learned potential)

C=CCCN(C)C(=O)CC < CN1CC[C@H]2CCC[C@@]21O < C=C1CCN(C)C1(O)CC < C=C(CCNC)C(=O)CC < CC/C(O)=C(/C)C/C=N/C
0, 4 ± 3, 28 ± 3, 45 ± 3, 59 ± 3

---

CN/C(=C\O)C(C)=O < CN/C(C=O)=C(\C)O < CNC1=C(C)OC1O
0, 6 ± 2, 124 ± 2

---

C=C1CSNCCN1C < C=C(C)N(C)C/C=N/S < C=C(C)N(C)C/C=N\S < C=C(C)N(C)C/C=[NH+]/[S-] < C=C(C)N(C)CCN=S < C=C(C)/[N+](C)=C/CN[S-]
0, 40 ± 9, 41 ± 9, 60 ± 9, 110 ± 9, 149 ± 9

---

C=C1C=CC(=O)N1 < C=C1C=[NH+]C([O-])=C1 < O=C1C=C2CC2N1
0, 130 ± 2, 223 ± 2

---

C=C[C@@H](O)O[C@](F)(C#N)CC < CCC(F)=C=NCCOC=O < CCC(F)=C=NCC(O)C=O < CCC(F)=C=NC[C@H]1O[C@@H]1O < CCC(F)=C=NCC(O)[C]O
0, 73 ± 3, 109 ± 3, 184 ± 3, 316 ± 3

---

CC(O)(CN)C(=O)S < CC(O)(CN)C(O)=S < C[C@]1(O)CN[C@]1(O)S
0, 13 ± 2, 90 ± 2